Lowest calculated barriers found (gas phase, no zero-point energy; products apart; machine-learned potential, ±0.03 eV)

# CC(=O)C[C@@H]1N[C@H]1NC(C)=O

| product | reaction energy (eV) | barrier (eV) |
|---|---|---|
| CC(=O)CC(N)/C=N\C(C)=O | -0.16 | 2.11 |
| CC(=O)N[C@H]1[C@@H]2C[C@@](C)(O)N21 | 0.78 | 2.77 |
| CC(=N)O.CC(=O)CC1=CN1 | 3.07 | 3.67 |
| C.CC(=O)C[C@@H]1N[C@H]1N=C=O | 0.77 | 3.89 |